C=CCS with 6 partners: lowest computed barriers found (electronic energies, gas phase; relative to separate molecules; closed-shell steps only; machine-learned potential)

| partner | products | barrier (kcal/mol) | reaction energy (kcal/mol) |
|---|---|---|---|
| ozone | SCC1COOO1 | 4.0 ± 1.7 | -57.0 ± 1.9 |
| water | CC(O)CS | 54.2 ± 0.3 | -17.1 ± 0.3 |
| trimethylphosphine | CC(CS)CP(C)C | 91.4 ± 0.6 | -23.5 ± 0.6 |
| dimethylamine | CC(CS)N(C)C | 46.3 ± 0.5 | -21.9 ± 0.5 |
| methanethiol | CSC(C)CS | 42.9 ± 0.4 | -24.8 ± 0.4 |
| isoprene | CC1=CCCC(CS)C1 | 25.8 ± 0.6 | -44.2 ± 0.6 |